Calculated reactions, lowest barriers found (electronic energies, gas phase; reactants and products apart; ±0.6 kcal/mol)

reaction, barrier, reaction energy (kcal/mol)
NP1CCCC1.OCOCS -> C=O.NP1CCCC1.OCS | 32.5 | +16.6
CC(=C=N)B(S)CN -> CC#CNB(S)CN | 33.7 | -7.5
CC(=C=N)B(S)CN -> CC(B=S)=C=N.CN | 55.7 | +15.1
CC(=C=N)B(S)CN -> CC(C#N)B(S)CN | 64.9 | -17.2